Easiest reactions found, calculated (gas phase, electronic energies; products apart; closed-shell steps only; machine-learned potential, ±0.5 kcal/mol)

reaction, reaction energy, barrier (kcal/mol)
O=C(O)/C=C/[SiH3] -> O=C(O)C1C[SiH2]1 | 5.0 | 58.0
O=C(O)/C=C/[SiH3] -> C=C[SiH3].O=C=O | -2.7 | 73.5
O=C(O)/C=C/[SiH3] -> O=C1OC1C[SiH3] | 27.3 | 73.8
O=C(O)/C=C/[SiH3] -> OC(O)=C=C[SiH3] | 43.8 | 78.6
O=C(O)/C=C/[SiH3] -> O.O=C=C=C[SiH3] | 54.2 | 86.7
O=C(O)/C=C/[SiH3] -> OC(O)=CC=[SiH2] | 40.0 | 90.2
O=C(O)/C=C/[SiH3] -> O.O=C=CC=[SiH2] | 53.8 | 95.0
O=C(O)/C=C\CF -> OC(O)=C/C=C/F | 22.1 | 42.3
O=C(O)/C=C\CF -> O.O=C=C/C=C/F | 36.2 | 65.3
O=C(O)/C=C\CF -> C=CCF.O=C=O | -3.1 | 73.5
O=C(O)/C=C\CF -> C=C=CC(=O)O.F | 22.8 | 74.8
O=C(O)/C=C\CF -> OC(O)=C=CCF | 44.4 | 79.9
O=C(O)/C=C\B(O)O -> OB1OC(O)=CC1O | 29.1 | 41.0
O=C(O)/C=C\B(O)O -> OB1C=CC(O)(O)O1 | 10.4 | 48.1
O=C(O)/C=C\B(O)O -> O.O=C1C=CB(O)O1 | 11.5 | 54.4
O=C(O)/C=C\B(O)O -> O=C(O)CC1OB1O | 33.5 | 76.0
O=C(O)/C=C\B(O)O -> OB(O)C=C=C(O)O | 41.3 | 84.4